Isomers, calculated energies in kcal/mol (electronic energies, gas phase; best shapes found; machine-learned potential, ±0.6 kcal/mol)

| isomer | energy |
|---|---|
| CCC(OC)P(C)Br | 0.0 |
| CCC(Br)(OC)PC | 17.9 |
| COC(C)(CBr)PC | 21.6 |

---

| isomer | energy |
|---|---|
| CC/C=C(/CCO)SC | 0.0 |
| CCC/C(=C/CO)SC | 0.1 |
| CCCC1(SC)CCO1 | 6.0 |

---

| isomer | energy |
|---|---|
| CC1(N)NOBCC1=S | 0.0 |
| CC(=N)C(=S)CBON | 11.1 |
| C[C@]1(N)N2OBC[C@@]21S | 16.1 |
| CC(=N)NOBC[C]S | 62.0 |

---

| isomer | energy |
|---|---|
| C=CC(=N)C(C)(C)[SiH2]C | 0.0 |
| [C-]#[N+]C(C)C(C)(C)[SiH2]C | 3.1 |
| C[SiH2]C(C)(C)C1=NC1C | 16.3 |
| C[CH-][N+]#CC(C)(C)[SiH2]C | 30.0 |